Easiest reactions found, calculated (electronic energies, gas phase; reactants and products apart; closed-shell steps only; from a machine-learned potential)

From C/N=C(/F)SCl.N[C@H]1S[C@H]1O
- C/N=C(/F)N[C@H]1S[C@H]1O.SCl: Ea = 134 ± 3 kJ/mol, ΔE -6 ± 3 kJ/mol

---

From C=C(Br)C(N)F.N=CC/C=C\O
- N=CC[C@H](C=O)C[C@@H](Br)[C@@H](N)F: Ea = 141 ± 4 kJ/mol, ΔE -125 ± 4 kJ/mol
- N[C@H](F)[C@@H](Br)CN/C=C/C=C\O: Ea = 161 ± 4 kJ/mol, ΔE -90 ± 4 kJ/mol
- N=CCCC(O)C/C(Br)=C(/N)F: Ea = 192 ± 4 kJ/mol, ΔE -77 ± 4 kJ/mol
- C/C=C\O.C=C(Br)C(F)NC=N: Ea = 398 ± 4 kJ/mol, ΔE -2 ± 4 kJ/mol

---

From CC(=O)[C@H]1COC[C@@H]1C
- C=C(O)[C@H]1COC[C@@H]1C: Ea = 289 ± 2 kJ/mol, ΔE +45 ± 2 kJ/mol
- C/C(O)=C1\COCC1C: Ea = 294 ± 2 kJ/mol, ΔE +44 ± 2 kJ/mol
- C/C(O)=C1/COCC1C: Ea = 298 ± 2 kJ/mol, ΔE +41 ± 2 kJ/mol
- C=C(C(C)=O)C(C)CO: Ea = 307 ± 2 kJ/mol, ΔE +22 ± 2 kJ/mol
- C=C(C)C(CO)C(C)=O: Ea = 359 ± 2 kJ/mol, ΔE +22 ± 2 kJ/mol

---

From C=C(C)C=C=N.CSC(=N)Br
- C=C(C)[C@H](C#N)[C@](N)(Br)SC: Ea = 73 ± 3 kJ/mol, ΔE -140 ± 3 kJ/mol
- CSC(=N)/C=C(/C)CC(=N)Br: Ea = 213 ± 3 kJ/mol, ΔE -138 ± 3 kJ/mol

---

From O=CC1(Cl)C=CCO1
- Cl.O=Cc1ccco1: Ea = 126 ± 2 kJ/mol, ΔE -17 ± 2 kJ/mol
- Cl.O=C=C1C=CCO1: Ea = 210 ± 2 kJ/mol, ΔE +120 ± 2 kJ/mol
- O[C@H]1[C@H]2C=CO[C@@]12Cl: Ea = 219 ± 2 kJ/mol, ΔE +83 ± 2 kJ/mol
- C=CC(Cl)C(=O)C=O: Ea = 220 ± 2 kJ/mol, ΔE +22 ± 2 kJ/mol
- C=O.Clc1ccco1: Ea = 252 ± 2 kJ/mol, ΔE +65 ± 2 kJ/mol

---

From CBC(N)(CCN)CCO
- C[BH2-]/[NH+]=C(/CCN)CCO: Ea = 178 ± 3 kJ/mol, ΔE -55 ± 3 kJ/mol
- C[BH-]1C(C[NH3+])C1(N)CCO: Ea = 179 ± 3 kJ/mol, ΔE +95 ± 3 kJ/mol
- C=N.CBC(C)(N)CCO: Ea = 439 ± 3 kJ/mol, ΔE +89 ± 3 kJ/mol